[R]CS with cyclopentadiene (addition): calculated barriers against R (gas phase, electronic energies; relative to separate molecules; lowest routes found; ±0.7 kcal/mol)

R = fluoro: C1=CCC=C1.FCS → FCSC1C=CCC1

| R | barrier relative to R = H (kcal/mol) | reaction energy (kcal/mol) |
|---|---|---|
| fluoro | -2 | -21 |
| trifluoromethoxy | -2 | -20 |
| silyl | -1 | -20 |
| carbamoyl | -1 | -20 |
| methylthio | 0 | -20 |
| H | 0 | -20 |
| cyclopropyl | 1 | -18 |
| allyl | 2 | -18 |
| ethyl | 2 | -19 |
| 4-(trifluoromethyl)phenyl | 2 | -20 |
| mercapto | 3 | -19 |
| cyclobutyl | 3 | -19 |
| dihydroxyboryl | 4 | -18 |
| methoxymethyl | 4 | -18 |
(R = H: 29 kcal/mol)